Calculated reactions, lowest barriers found (gas phase, electronic energies; reactants and products apart; closed-shell steps only; from a machine-learned potential)

**O=C(CBr)SC1CN1**
  O=C(CBr)NCC=S   barrier 102 ± 2 kJ/mol, energy change -102 ± 2 kJ/mol
  C1=NC1.OC(=S)CBr   barrier 163 ± 2 kJ/mol, energy change 138 ± 2 kJ/mol
  [CH2-]/[NH+]=C/SC(=O)CBr   barrier 179 ± 2 kJ/mol, energy change 71 ± 2 kJ/mol  (ring opening)
  N=CCOC(=S)CBr   barrier 200 ± 2 kJ/mol, energy change -23 ± 2 kJ/mol
  S=C(CBr)OC1CN1   barrier 242 ± 2 kJ/mol, energy change 36 ± 2 kJ/mol  ([1,3] shift of a group)
  N=CCSC(=O)CBr   barrier 263 ± 9 kJ/mol, energy change -78 ± 2 kJ/mol
  C/N=C/SC(=O)CBr   barrier 267 ± 2 kJ/mol, energy change -55 ± 2 kJ/mol
  O/C(=C/Br)SC1CN1   barrier 281 ± 2 kJ/mol, energy change 75 ± 2 kJ/mol  ([1,3] hydrogen shift)
  C1=CN1.OC(=S)CBr   barrier 322 ± 2 kJ/mol, energy change 277 ± 2 kJ/mol

---

**B[C@@H](C)[C@@](C)(CO)C(=O)Cl**
  BC(C)/C(C)=C(\O)Cl.C=O   barrier 182 ± 3 kJ/mol, energy change 147 ± 3 kJ/mol  (loss of formaldehyde)
  C=[O+][BH2-][C@@H](C)[C@H](C)C(=O)Cl   barrier 407 ± 3 kJ/mol, energy change 7 ± 3 kJ/mol
  B[C@@H](C)[C@H](C)C(=O)Cl.C=O   barrier 412 ± 3 kJ/mol, energy change 79 ± 3 kJ/mol  (loss of formaldehyde)

---

**C#CON(CC)C(N)F**
  C/C=N/C(N)F.C=C=O   barrier 68 ± 3 kJ/mol, energy change -239 ± 3 kJ/mol  (loss of ketene)
  C=C=O.CC/N=C(\N)F   barrier 84 ± 3 kJ/mol, energy change -259 ± 3 kJ/mol  (loss of ketene)
  CCN(C=C=O)C(N)F   barrier 88 ± 9 kJ/mol, energy change -257 ± 3 kJ/mol  ([1,3] shift of a group)
  C/C=N\C(N)F.C=C=O   barrier 90 ± 3 kJ/mol, energy change -226 ± 3 kJ/mol  (loss of ketene)

---

**CN1C=NOC1.O=C1[C@@H](O)[C@@H]1S**
  CN1CON[C@H]1S[C@@H]1C(=O)[C@H]1O   barrier 74 ± 4 kJ/mol, energy change -28 ± 4 kJ/mol  (addition)
  CN1CON[C@H]1OC1=C(S)[C@@H]1O   barrier 100 ± 4 kJ/mol, energy change 27 ± 4 kJ/mol  (addition)

---

**C[C@@H]1C[C@](F)(NPS)O1**
  C[C@@H]1C[C@](F)([NH2+]P[S-])O1   barrier 140 ± 3 kJ/mol, energy change 66 ± 3 kJ/mol  ([1,3] hydrogen shift)
  CC1C/C(=N/PS)O1.F   barrier 159 ± 3 kJ/mol, energy change 48 ± 3 kJ/mol  (loss of hydrogen fluoride)
  C=CC.O=C(F)NPS   barrier 212 ± 3 kJ/mol, energy change -22 ± 3 kJ/mol  (retro-[2+2] cycloaddition)
  C=C(F)NPS.CC=O   barrier 219 ± 3 kJ/mol, energy change 85 ± 3 kJ/mol  (retro-[2+2] cycloaddition)
  CC(O)C/C(F)=N\PS   barrier 224 ± 3 kJ/mol, energy change -11 ± 3 kJ/mol

---

**CN/N=C(\SS)[Si@@H](N)[C@H](C)O**
  CC[Si](N)(O)/C(=N/NC)SS   barrier 231 ± 3 kJ/mol, energy change -208 ± 3 kJ/mol